Lowest calculated barriers found (gas phase, electronic energies; reactants and products apart; closed-shell steps only)

Reactions of C/C=N/CC=O.C=C1CC1(C)Br
* C/C=N/CC(Br)OCC1=C(C)C1, barrier 38.3 ± 0.9 kcal/mol   energy change 0.8 ± 0.8 kcal/mol
* C[C@H](CC1=C[C@]1(C)Br)NCC=O, barrier 38.3 ± 0.9 kcal/mol   energy change -10.0 ± 0.8 kcal/mol  (addition)
* C/C(=N/CC=O)[C@]1(C)C[C@@]1(C)Br, barrier 88.0 ± 0.8 kcal/mol   energy change -38.1 ± 0.8 kcal/mol  (addition)

---

Reactions of C=C(CC)C1(N)NO1
* C=C(CC)/C(N)=[NH+]/[O-], barrier 35.6 ± 2.1 kcal/mol   energy change -13.1 ± 0.6 kcal/mol  (ring opening)
* C=C(CC)/C(N)=N\O, barrier 51.4 ± 0.6 kcal/mol   energy change -16.4 ± 0.6 kcal/mol
* C=C(CC)C(=N)NO, barrier 59.2 ± 0.6 kcal/mol   energy change -13.2 ± 0.6 kcal/mol

---

Reactions of CN[C@]1(C)OB(C)[C@@H]1COC
* CB=O.CN/C(C)=C\COC, barrier 15.6 ± 0.8 kcal/mol   energy change 3.0 ± 0.8 kcal/mol  (retro-[2+2] cycloaddition)
* CBOC(C)(/C=C/OC)NC, barrier 45.4 ± 0.8 kcal/mol   energy change 10.9 ± 0.8 kcal/mol
* C=C(NC)OB(C)CCOC, barrier 102.6 ± 0.8 kcal/mol   energy change 0.1 ± 0.8 kcal/mol

---

Reactions of CCO/N=C(/C)C(N)C=N
* C/C(N=O)=C(\N)C=N.CC, barrier 77.3 ± 0.7 kcal/mol   energy change 12.8 ± 0.7 kcal/mol  (loss of ethane)
* C=N.CCO/N=C(/C)C=N, barrier 86.9 ± 2.1 kcal/mol   energy change 23.8 ± 0.7 kcal/mol
* CCON[C@]1(C)N=C[C@H]1N, barrier 90.3 ± 0.7 kcal/mol   energy change 20.5 ± 0.7 kcal/mol